Computed reactions and their energies (electronic energies, gas phase; products apart; ±0.5 kcal/mol)

Start: N=CC(O)(F)CN
→ F.N=CC(=O)CN: ΔE = 11.8 kcal/mol
→ F.N=C/C(O)=C/N: ΔE = 7.0 kcal/mol
→ C=N.N/C=C(\O)F: ΔE = 32.4 kcal/mol
→ N[C@H]1NC[C@]1(O)F: ΔE = 8.7 kcal/mol
→ NC[C@]1(F)O[C@@H]1N: ΔE = 15.8 kcal/mol
→ F.N=C=C(O)CN: ΔE = 34.6 kcal/mol
→ N=C/C(F)=C\N.O: ΔE = 16.0 kcal/mol
→ CN.N=CC(=O)F: ΔE = 14.2 kcal/mol